Isomers, calculated energies in kcal/mol (gas phase, no zero-point energy; best shapes found)

| isomer | energy |
|---|---|
| CC1=COC[C@]2(F)S[C@H]12 | 0 |
| CC1=C[C@]2(F)S[C@@H]2OC1 | 1 ± 1 |
| C=C(C)[C@H]1S[C@@]1(F)C=O | 6 ± 1 |
| CC1=CSC(F)=COC1 | 13 ± 1 |

| isomer | energy |
|---|---|
| N=CC1=C(Br)C2(CC2)C1 | 0 |
| BrC1=C=CNCC12CC2 | 21 ± 1 |
| CCC1=C(Br)C#CNC1 | 38 ± 1 |

| isomer | energy |
|---|---|
| CC1CC(C)C([O-])=N[SH+]1 | 0 |
| CCCC(C)C(=O)N=S | 5 ± 2 |
| CCCC1(C)C(=O)N1S | 11 ± 2 |

| isomer | energy |
|---|---|
| CC(=O)OCC(=O)/N=C/S(C)(=O)=O | 0 |
| C=C1OCC(O)(/N=C/S(C)(=O)=O)O1 | 25 ± 1 |
| C=S(=O)(O)/C=N/C(=O)COC(C)=O | 45 ± 1 |